Calculated barriers for different R in [R]C(O)C(=O)CB(O)O (gas phase, electronic energies; products apart; closed-shell steps only; lowest routes found; from a machine-learned potential, ±0.03 eV)

R = chloro: O=C(CB(O)O)C(O)Cl → O=CCB(O)O.O=CCl

| R | barrier (eV) | reaction energy (eV) |
|---|---|---|
| dihydroxyboryl | 4.10 | +0.50 |
| chloro | 4.25 | +0.61 |
| 4-cyanophenyl | 4.44 | +0.71 |
| methoxycarbonyl | 4.48 | +0.91 |
| H | 4.82 | +1.17 |